Lowest calculated barriers found (electronic energies, gas phase; products apart; closed-shell steps only; from a machine-learned potential)

reaction, reaction energy, barrier (kcal/mol)
CC[C@@]1(C)[C@@H](C)CN1N -> C=CC.CC/C(C)=N/N | 7 ± 1 | 52 ± 2
CC[C@@]1(C)[C@@H](C)CN1N -> CC[C@]1(C)N=C[C@@H]1C.N | -8 ± 1 | 77 ± 1
C/N=C(\C)C(C)(C)O -> CNC1(C)OC1(C)C | 16 ± 1 | 42 ± 1
C/N=C(\C)C(C)(C)O -> C=C(C)/C(C)=N/C.O | 17 ± 1 | 70 ± 1
C/N=C(\C)C(C)(C)O -> C.C/N=C(\C)C(C)=O | 10 ± 1 | 91 ± 1
C[C@@H]1[C@H](C#N)OCN1C -> CC(C(=O)C#N)N(C)C | 4 ± 1 | 63 ± 1
C[C@@H]1[C@H](C#N)OCN1C -> CC(C=C=N)N(C)C=O | 4 ± 1 | 66 ± 1
CSCOC(=S)P(C)F -> CSCSC(=O)P(C)F | -12 ± 1 | 35 ± 1
CSCOC(=S)P(C)F -> C=O.CSC(=S)P(C)F | 15 ± 1 | 49 ± 1
CSCOC(=S)P(C)F -> CP(F)C=S.CSC=O | 11 ± 1 | 65 ± 1
CSCOC(=S)P(C)F -> C=PC(=S)OCSC.F | 41 ± 1 | 67 ± 1
CSCOC(=S)P(C)F -> C=S.CSC(=O)P(C)F | 13 ± 1 | 82 ± 1
CSCOC(=S)P(C)F -> C=S.COC(=S)P(C)F | 26 ± 1 | 89 ± 1